Computed reactions and their energies (electronic energies, gas phase; products apart; closed-shell steps only; machine-learned potential, ±0.6 kcal/mol)

reactant: COC/[N:1]=C(\N)[CH2:2]CN
product: COC[NH:1]/C(N)=[CH:2]/CN
bonds: broken C2–H3; formed N1–H3
reaction energy: 9.6 kcal/mol

reactant: COC/N=C(\N)[CH2:1][CH2:2][NH2:3]
product: COC/N=C(\N)[CH:1]=[CH2:2].[NH3:3]
bonds: broken C1–H4, C2–N3; formed N3–H4
reaction energy: 16.3 kcal/mol

reactant: NCC/C(N)=N/[CH2:3][O:2][CH3:1]
product: NCC/C(N)=N/[CH:3]=[O:2].[CH4:1]
bonds: broken C1–O2, C3–H4; formed C1–H4
reaction energy: -16.0 kcal/mol

reactant: COC/N=C(\N)[CH2:1][CH2:2][NH2:3]
product: COC/N=C(\N)[CH3:1].[CH2:2]=[NH:3]
bonds: broken C1–C2, N3–H4; formed C1–H4
reaction energy: 21.9 kcal/mol